Calculated reactions, lowest barriers found (gas phase, no zero-point energy; products apart; closed-shell steps only)

{
  "reactant": "C=C=C(OC)N(C)N",
  "reactions_kcal_mol": [
    {
      "product": "C=C[C-](OC)[N+](C)=N",
      "reaction_energy": -3,
      "barrier": 27,
      "error": 1,
      "type": "[1,4] hydrogen shift"
    },
    {
      "product": "C=O.CC#CN(C)N",
      "reaction_energy": 15,
      "barrier": 53,
      "error": 1,
      "type": "loss of formaldehyde"
    },
    {
      "product": "C=C(C)C(=O)N(C)N",
      "reaction_energy": -51,
      "barrier": 57,
      "error": 1,
      "type": "[1,3] shift of a group"
    }
  ]
}

{
  "reactant": "C=C(C)CC1=NCC1C",
  "reactions_kcal_mol": [
    {
      "product": "C=N/C(=C/C)CC(=C)C",
      "reaction_energy": 0,
      "barrier": 36,
      "error": 1,
      "type": "ring opening"
    },
    {
      "product": "C=C(C)CC#N.C=CC",
      "reaction_energy": -1,
      "barrier": 54,
      "error": 2,
      "type": "retro-[2+2] cycloaddition"
    },
    {
      "product": "C[C@@H]1C=N[C@]12CC2(C)C",
      "reaction_energy": 9,
      "barrier": 64,
      "error": 1
    },
    {
      "product": "C[C@@H]1C=N[C@@]12CC2(C)C",
      "reaction_energy": 10,
      "barrier": 64,
      "error": 1
    },
    {
      "product": "C=C1NCC1C.C=C=C",
      "reaction_energy": 43,
      "barrier": 66,
      "error": 1
    }
  ]
}

{
  "reactant": "C/N=C(/OC)N1NC1O",
  "reactions_kcal_mol": [
    {
      "product": "CN/C(=N\\NC=O)OC",
      "reaction_energy": -29,
      "barrier": 29,
      "error": 1
    },
    {
      "product": "C/N=C(\\NNC=O)OC",
      "reaction_energy": -29,
      "barrier": 45,
      "error": 1
    },
    {
      "product": "C/N=C(/OC)N(N)C=O",
      "reaction_energy": -26,
      "barrier": 46,
      "error": 1
    },
    {
      "product": "C=N/C(=N\\C(N)O)OC",
      "reaction_energy": -33,
      "barrier": 51,
      "error": 2
    },
    {
      "product": "C=N/C(=N/C(N)O)OC",
      "reaction_energy": -31,
      "barrier": 51,
      "error": 2
    }
  ]
}

{
  "reactant": "CCCC(F)CO",
  "reactions_kcal_mol": [
    {
      "product": "CC/C=C/CO.F",
      "reaction_energy": 16,
      "barrier": 57,
      "error": 1,
      "type": "loss of hydrogen fluoride"
    },
    {
      "product": "CCC/C=C/O.F",
      "reaction_energy": 13,
      "barrier": 63,
      "error": 1,
      "type": "loss of hydrogen fluoride"
    },
    {
      "product": "CCCCC=O.F",
      "reaction_energy": 4,
      "barrier": 65,
      "error": 1,
      "type": "loss of hydrogen fluoride"
    },
    {
      "product": "C=C(F)CCC.O",
      "reaction_energy": 11,
      "barrier": 79,
      "error": 1,
      "type": "loss of water"
    },
    {
      "product": "FC1CCCC1.O",
      "reaction_energy": -3,
      "barrier": 107,
      "error": 2,
      "type": "loss of water"
    },
    {
      "product": "CCCCC(O)F",
      "reaction_energy": -7,
      "barrier": 112,
      "error": 1
    }
  ]
}

{
  "reactant": "CC(C)=CNC(=N)CO",
  "reactions_kcal_mol": [
    {
      "product": "CC(C)=CN/C(N)=C\\O",
      "reaction_energy": 12,
      "barrier": 63,
      "error": 1,
      "type": "[1,3] hydrogen shift"
    },
    {
      "product": "CC1(C)CNC(=N)CO1",
      "reaction_energy": -8,
      "barrier": 70,
      "error": 1
    },
    {
      "product": "CC(C)/C=N\\C(=N)CO",
      "reaction_energy": 3,
      "barrier": 81,
      "error": 1
    },
    {
      "product": "C=C(C)C=N.N=CCO",
      "reaction_energy": 27,
      "barrier": 83,
      "error": 1
    },
    {
      "product": "CC(C)=C[NH2+]/C([NH-])=C\\O",
      "reaction_energy": 55,
      "barrier": 83,
      "error": 1,
      "type": "[1,3] hydrogen shift"
    }
  ]
}

{
  "reactant": "S=C=C=C1CCOC1",
  "reactions_kcal_mol": [
    {
      "product": "S=C=C1[C@H]2CCO[C@@H]12",
      "reaction_energy": 6,
      "barrier": 50,
      "error": 1
    },
    {
      "product": "[S-]C#CC1=CC[OH+]C1",
      "reaction_energy": 55,
      "barrier": 68,
      "error": 1,
      "type": "hydrogen shift"
    }
  ]
}

{
  "reactant": "CC1=C(O)CC[SiH2]1",
  "reactions_kcal_mol": [
    {
      "product": "CC1[SiH2]CCC1=O",
      "reaction_energy": -4,
      "barrier": 66,
      "error": 1,
      "type": "[1,3] hydrogen shift"
    },
    {
      "product": "CC[SiH2]C(C)=C=O",
      "reaction_energy": 8,
      "barrier": 85,
      "error": 1
    },
    {
      "product": "CC1=C=CC[SiH2]1.O",
      "reaction_energy": 67,
      "barrier": 95,
      "error": 1,
      "type": "loss of water"
    },
    {
      "product": "C/C=C(/O)C(C)=[SiH2]",
      "reaction_energy": 46,
      "barrier": 101,
      "error": 1
    }
  ]
}

{
  "reactant": "O=C1S[C@@]2(F)CS[C@@H]1C2",
  "reactions_kcal_mol": [
    {
      "product": "O=C(S)C1CC(F)=CS1",
      "reaction_energy": 18,
      "barrier": 72,
      "error": 1
    },
    {
      "product": "O=C(S)C1C=C(F)CS1",
      "reaction_energy": 17,
      "barrier": 73,
      "error": 2
    },
    {
      "product": "OC1=C2CC(F)(CS2)S1",
      "reaction_energy": 53,
      "barrier": 75,
      "error": 1,
      "type": "[1,3] hydrogen shift"
    },
    {
      "product": "O=C1S[C@H]2S[C@@H]1C[C@H]2F",
      "reaction_energy": 3,
      "barrier": 89,
      "error": 1
    },
    {
      "product": "F.O=C1SC2=CSC1C2",
      "reaction_energy": 57,
      "barrier": 95,
      "error": 1,
      "type": "loss of hydrogen fluoride"
    },
    {
      "product": "OC(=S)C1CC(F)=CS1",
      "reaction_energy": 20,
      "barrier": 97,
      "error": 1
    }
  ]
}